Computed reactant, transition state and product (gas phase, electronic energies; ±0.6 kcal/mol)

CC(=O)CC(C)C#N → C=C(C)O.C=CC#N

17
reactant, positions in Å
C -0.8 0.5 1.8
C -1.0 0.7 0.3
C -0.1 1.8 -0.2
N 0.7 2.6 -0.6
C -0.8 -0.6 -0.6
C 0.6 -1.2 -0.3
C 1.7 -0.8 -1.3
O 0.7 -2.0 0.6
H -1.0 1.4 2.3
H 0.2 0.2 2.0
H -1.5 -0.3 2.1
H -2.0 1.1 0.1
H -1.0 -0.3 -1.6
H -1.6 -1.3 -0.2
H 2.6 -1.3 -1.0
H 1.8 0.2 -1.3
H 1.4 -1.2 -2.3

17
transition state, 60.9 kcal/mol above the reactant
C -0.8 0.5 1.7
C -1.2 0.8 0.4
C -0.5 1.8 -0.4
N 0.1 2.6 -1.0
C -0.7 -0.9 -0.8
C 0.5 -1.1 -0.3
C 1.8 -0.6 -1.0
O 0.6 -1.4 0.9
H -0.0 1.2 2.1
H -0.0 -0.6 1.5
H -1.6 0.2 2.4
H -2.2 0.7 0.1
H -0.9 -0.6 -1.9
H -1.5 -1.5 -0.4
H 2.6 -1.3 -0.9
H 2.1 0.4 -0.6
H 1.6 -0.4 -2.1

17
product, 31.5 kcal/mol relative to the reactant
C -1.1 1.1 2.2
C -1.3 1.4 0.9
C -0.3 2.0 0.1
N 0.4 2.5 -0.6
C -0.6 -1.4 -1.2
C 0.6 -1.2 -0.6
C 1.8 -0.6 -1.4
O 0.9 -1.4 0.7
H -0.2 1.3 2.6
H 0.1 -1.7 1.1
H -1.9 0.7 2.8
H -2.3 1.2 0.4
H -0.8 -1.2 -2.2
H -1.4 -1.8 -0.6
H 2.6 -1.3 -1.3
H 2.0 0.3 -0.9
H 1.5 -0.5 -2.4

Changing bonds at start, saddle and product (Å; atoms numbered as listed): C1–H10 1.09, 1.43, 3.26; C2–C5 1.54, 2.14, 3.54; O8–H10 2.68, 1.16, 0.96


ONCC(F)NO → [O-][NH2+]CC(F)NO ([1,2] hydrogen shift)

14
reactant, positions in Å
O 1.9 1.3 -0.7
N 0.6 1.1 -1.4
C 0.1 -0.2 -1.0
C -0.2 -0.2 0.5
F -1.1 0.8 0.8
N -0.8 -1.5 0.8
O -1.0 -1.5 2.2
H 2.5 1.5 -1.4
H 0.0 1.9 -1.1
H -0.8 -0.3 -1.5
H 0.8 -0.9 -1.3
H 0.7 -0.1 1.1
H -1.6 -1.6 0.4
H -1.5 -0.7 2.4

14
transition state, 48.9 kcal/mol above the reactant
O 2.1 1.3 -0.4
N 0.8 1.1 -1.2
C 0.2 -0.1 -1.0
C -0.2 -0.2 0.5
F -1.1 0.8 0.8
N -0.8 -1.5 0.8
O -1.1 -1.6 2.2
H 1.8 1.3 -1.7
H 0.2 1.9 -1.0
H -0.7 -0.3 -1.6
H 0.9 -0.9 -1.2
H 0.7 -0.1 1.2
H -1.6 -1.6 0.3
H -1.6 -0.8 2.4

14
product, 21.1 kcal/mol relative to the reactant
O 2.1 1.3 -0.3
N 1.0 1.2 -1.1
C 0.3 -0.2 -0.9
C -0.2 -0.2 0.5
F -1.1 0.9 0.7
N -0.8 -1.5 0.8
O -1.2 -1.6 2.1
H 1.2 1.3 -2.1
H 0.3 1.9 -0.9
H -0.5 -0.3 -1.6
H 1.1 -0.9 -1.0
H 0.6 -0.1 1.2
H -1.6 -1.6 0.2
H -1.8 -0.8 2.3

Changing bonds at start, saddle and product (Å; atoms numbered as listed): O1–H8 0.96, 1.29, 1.98; N2–H8 1.89, 1.12, 1.02


CC(=O)OCC(C#N)CO → C=C(C#N)CO.CC(=O)O (loss of acetic acid)

19
reactant, positions in Å
C 1.1 -0.3 -0.5
C -0.2 0.3 -1.2
C -0.0 0.3 -2.6
N 0.1 0.4 -3.8
O 0.9 -0.3 0.9
C 0.3 -1.4 1.4
C 0.2 -1.4 2.9
O -0.1 -2.3 0.7
C -0.5 1.7 -0.7
O -1.8 2.1 -1.2
H 1.3 -1.3 -0.9
H 1.9 0.4 -0.7
H -1.0 -0.4 -0.9
H 1.2 -1.2 3.3
H -0.4 -0.5 3.2
H -0.2 -2.3 3.2
H 0.3 2.3 -0.9
H -0.7 1.7 0.4
H -1.6 2.3 -2.2

19
transition state, 48.6 kcal/mol above the reactant
C 1.4 0.4 -0.3
C 0.3 0.6 -1.1
C 0.3 -0.1 -2.4
N 0.2 -0.6 -3.4
O 1.2 -0.6 1.1
C 0.1 -1.1 1.3
C -0.1 -1.9 2.6
O -0.9 -1.1 0.5
C -0.5 1.8 -1.1
O -1.9 1.6 -1.2
H 2.3 -0.2 -0.7
H 1.8 1.3 0.3
H -0.6 -0.4 -0.3
H 0.9 -1.9 3.1
H -0.8 -1.3 3.2
H -0.5 -2.8 2.4
H -0.2 2.6 -1.8
H -0.4 2.3 -0.1
H -2.1 1.3 -2.1

19
product, 3.9 kcal/mol relative to the reactant
C 2.1 0.2 -1.0
C 1.1 0.6 -1.8
C 0.9 0.1 -3.1
N 0.6 -0.3 -4.2
O 0.3 0.2 1.7
C -0.6 -0.6 1.9
C -0.8 -1.4 3.1
O -1.6 -0.8 1.0
C 0.0 1.5 -1.2
O -1.3 0.8 -1.2
H 2.9 -0.5 -1.4
H 2.2 0.5 -0.0
H -1.5 -0.2 0.2
H 0.2 -1.4 3.7
H -1.6 -1.0 3.7
H -1.0 -2.4 2.9
H -0.1 2.4 -1.9
H 0.2 1.8 -0.2
H -1.5 0.6 -2.1

Changing bonds at start, saddle and product (Å; atoms numbered as listed): C1–O5 1.43, 1.72, 3.28; C2–H13 1.09, 1.50, 3.34; O8–H13 2.60, 1.12, 0.98